Computed reactions, easiest found (electronic energies, gas phase; products apart; machine-learned potential, ±0.6 kcal/mol)

# C#CN(C)C(=S)CC

| product | reaction energy (kcal/mol) | barrier (kcal/mol) |
|---|---|---|
| C=C=[N+](C)/C([S-])=C/C | +27.8 | 49.8 |
| CC1C[C]N(C)C1=S | -3.7 | 53.7 |
| CN1[C]CCCC1=S | +3.9 | 61.2 |
| C#CN(C)/C(S)=C/C | +17.3 | 63.3 |
| C=C=NC.CC=C=S | +23.1 | 70.1 |
| C=C1CCC(=S)N1C | -45.3 | 72.8 |